Calculated reaction path (gas phase, no zero-point energy; ±0.6 kcal/mol)

CON1/C(=C/C=O)C1Br → CO/N=C1\C=COC1Br ([1,5] shift of a group)

Start (Å)
C -1.284 2.268 1.140
O -1.055 1.226 0.201
N 0.259 0.726 0.439
C 0.550 -0.386 -0.348
C 0.708 -0.795 -1.600
C 0.997 -2.214 -1.887
O 0.997 -3.087 -1.049
C 0.285 -0.637 1.043
Br 1.625 -0.972 2.344
H -1.261 1.883 2.160
H -0.541 3.055 1.025
H -2.277 2.645 0.912
H 0.646 -0.090 -2.416
H 1.221 -2.446 -2.940
H -0.667 -1.088 1.290

Saddle point (Å), 15.6 kcal/mol above the start
C -1.111 2.570 0.769
O -0.728 1.449 -0.029
N 0.247 0.752 0.626
C 0.502 -0.415 -0.042
C 0.352 -0.793 -1.333
C 0.657 -2.166 -1.674
O 0.824 -3.057 -0.853
C 0.547 -1.230 1.136
Br 1.891 -1.093 2.393
H -1.557 2.228 1.700
H -0.244 3.194 0.977
H -1.840 3.113 0.176
H 0.086 -0.079 -2.097
H 0.766 -2.384 -2.748
H -0.187 -2.000 1.310

Product (Å), -40.9 kcal/mol from the start
C -1.185 2.640 0.662
O -0.688 1.565 -0.123
N -0.291 0.548 0.738
C 0.179 -0.442 0.077
C 0.330 -0.696 -1.342
C 0.714 -1.975 -1.445
O 0.850 -2.631 -0.252
C 0.684 -1.674 0.770
Br 2.424 -1.331 1.606
H -2.025 2.309 1.270
H -0.401 3.040 1.302
H -1.511 3.394 -0.049
H 0.147 -0.004 -2.141
H 0.917 -2.580 -2.313
H 0.057 -2.071 1.556

Bond lengths, start to saddle to product (Å; atoms in order): N3–C8 1.49, 2.07, 2.43; O7–C8 3.30, 2.72, 1.41